BrCCc1ccco1 with 5 partners: lowest calculated barriers found (electronic energies, gas phase; relative to separate molecules)

- N,N-dimethylvinylamine → C[C@H]([C@H]1C=CO/C1=C\CBr)N(C)C (barrier 1.44 ± 0.04 eV, reaction energy -0.18 ± 0.04 eV)
- phosphine → P[C@H]1C=C[C@H](CCBr)O1 (barrier 1.86 ± 0.03 eV, reaction energy -0.09 ± 0.03 eV)
- formonitrile oxide → C=NOC(CBr)c1ccco1 (barrier 1.47 ± 0.09 eV, reaction energy -0.97 ± 0.03 eV)
- hydrogen chloride → ClC1(CCBr)C=CCO1 (barrier 1.09 ± 0.03 eV, reaction energy -0.04 ± 0.03 eV)
- phosphaethene → BrCC[C@]12C=C[C@H](O1)PC2 (barrier 0.42 ± 0.03 eV, reaction energy -0.86 ± 0.03 eV)